Computed reactions and their energies (gas phase, electronic energies; relative to separate molecules; ±0.8 kcal/mol)

Start: C=P.CC1=CC(=O)OC1=O

| product | reaction energy (kcal/mol) | kind |
|---|---|---|
| C=C1C(=O)OC(=O)C1PC | -26 | addition |
| C=C1C(=O)OC(=O)C1CP | -19 | addition |
| CC12C=C(OPC1)OC2=O | 21 | [4+2] cycloaddition |
| CC12C=C(OCP1)OC2=O | 34 | [4+2] cycloaddition |
| CC1=C2OCPC1C(=O)O2 | 35 | [4+2] cycloaddition |
| C=POC1OC(=O)C=C1C | -17 | addition |
| CPOC1=C=C(C)C(=O)O1 | 30 | addition |

Start: C=P.O=C1C=C(c2ccc(Cl)cc2)C(=O)O1

| product | reaction energy (kcal/mol) | kind |
|---|---|---|
| O=C1C=C(C2=C[C@H]3PC[C@@H]2C=C3Cl)C(=O)O1 | -11 | [4+2] cycloaddition |
| C=PC1(c2ccc(Cl)cc2)CC(=O)OC1=O | -22 | addition |
| O=C1OC2=CC1(c1ccc(Cl)cc1)CPO2 | 22 | [4+2] cycloaddition |

Start: C=P.CCC1=CC(=O)OC1=O

| product | reaction energy (kcal/mol) | kind |
|---|---|---|
| C/C=C1\C(=O)OC(=O)C1CP | -22 | addition |
| CCC12C=C(OPC1)OC2=O | 21 | [4+2] cycloaddition |
| C=POC1C=C(CC)C(=O)O1 | -16 | addition |
| C=POC1OC(=O)C=C1CC | -17 | addition |
| CCC1=C=C(OPC)OC1=O | 30 | addition |